[1,4] hydrogen shift, calculated (gas phase, no zero-point energy; closed-shell steps only; machine-learned potential, ±0.02 eV)

barrier, reaction energy in eV
CC/N=C1\OCC1O | CC/[NH+]=C1\OCC1[O-] | 1.72 | 1.40
C=C(/N=C/C)C1=CC1 | C[C]/N=C(\C)C1=CC1 | 2.45 | 1.07
COC1=C(C)CN1N | COC1=[N+]([NH-])CC1C | 2.60 | 0.35
[N-]=[N+]=N/C=C\[SiH3] | N=NN=C=C[SiH3] | 2.70 | 0.90
[N-]=[N+]=N/C=C/CCO | N=NN=C=CCCO | 2.75 | 1.02
[N-]=[N+]=N/C=C\C1CCC1 | N=NN=C=CC1CCC1 | 2.79 | 1.09
CC#C/C=C/N=[N+]=[N-] | CC#CC=C=NN=N | 2.84 | 1.20
[N-]=[N+]=N/C=C\CF | N=NN=C=CCF | 2.85 | 1.11
[N-]=[N+]=N/C=C/CC(=O)O | N=NN=C=CCC(=O)O | 2.87 | 1.12
CC(=O)/C=C/N=[N+]=[N-] | CC(=O)C=C=NN=N | 2.90 | 1.09
N#CC/C=C/N=[N+]=[N-] | N#CCC=C=NN=N | 2.92 | 1.19
N#Cc1ccc(CN=C=O)cc1 | N#Cc1ccc(/C=N\[C]O)cc1 | 3.98 | 2.04